Computed barriers and reaction energies (electronic energies, gas phase)

C=C(Cl)[N:3](C)[O:2]C(Br)=[CH2:1]>>C=C(Cl)[N:3](C)[CH2:1]C(Br)=[O:2]
broken O2–N3; formed C1–N3
energy change -56 ± 1 kcal/mol, Ea = 15 ± 2 kcal/mol

C[N:3](C(Cl)=[CH2:4])[O:2]C(Br)=[CH2:1]>>C/[N:3]=C(/Cl)[CH2:4][CH2:1]C(Br)=[O:2]
broken O2–N3; formed C1–C4
energy change -68 ± 1 kcal/mol, Ea = 16 ± 1 kcal/mol

C[N:3]([O:2]C(Br)=[CH2:1])[C:4](Cl)=[CH2:5]>>C[N:3]1[C:4](Cl)([CH2:1]C(Br)=[O:2])[CH2:5]1
broken O2–N3; formed C1–C4, N3–C5
energy change -49 ± 1 kcal/mol, Ea = 38 ± 1 kcal/mol